Isomers, calculated energies in kJ/mol (gas phase, no zero-point energy; best shapes found; machine-learned potential, ±3 kJ/mol)

| isomer | energy |
|---|---|
| O=C(OS)c1ccoc1 | 0 |
| O=C1OS[C@H]2OC=C[C@@H]12 | 10 |
| O=C/C=C1\CSOC1=O | 14 |
| O=CC1C=CSOC1=O | 20 |
| OC1=C2C=COC2SO1 | 127 |
| O=C=C1C=COC1SO | 128 |
| O[C@@]12OS[C@H]3OC=C1[C@H]32 | 316 |

| isomer | energy |
|---|---|
| CCC1CSC(C=C=C=O)=N1 | 0 |
| CCC1CSC(=C=C=C=O)N1 | 88 |
| C/C=C\CSC(=N)C=C=C=O | 89 |
| CC/C=N/C(=C=C=C=O)SC | 127 |

| isomer | energy |
|---|---|
| C=C(C)C[SiH](N)CC | 0 |
| CC[SiH](C)/C(C)=C/N | 61 |
| C=C(CN)[SiH](C)CC | 95 |
| CC[SiH2]C/C(C)=C/N | 115 |
| CC[Si@H]1C[C@]1(C)CN | 176 |
| C/C=[SiH]/CC(C)CN | 223 |

| isomer | energy |
|---|---|
| CC/N=C/C=C(/S)CO | 0 |
| C/C=N\C/C=C(/S)CO | 28 |
| CCN1CCC(=S)CO1 | 105 |
| CCN1CC=C(S)CO1 | 112 |